Loss of acetone: 6 computed examples (gas phase, electronic energies; products apart; closed-shell steps only; machine-learned potential, ±0.6 kcal/mol)

barrier, reaction energy in kcal/mol
- CC(C)OC1(N)CNOC=N1 → CC(C)=O.NC1=NCONC1: 44.8, 5.6
- C=C(C)C(=N)CC(C)=O → C=C(C)C#N.CC(C)=O: 97.2, 7.2
- CC(N)C(C)(C)O → CC(C)=O.CCN: 92.7, 14.4
- COC(C)(F)OC(C)(C)O → CC(C)=O.COC(C)(O)F: 43.2, 6.8
- CC(N)SC(C)(C)O → CC(C)=O.CC(N)S: 49.9, 12.2
- CC(N)SC(C)(C)O → CC(C)=O.CC([NH3+])[S-]: 24.3, 35.3